Calculated reactions (electronic energies, gas phase; ±0.03 eV)

ClC/[C:1]([CH2:2]c1ccco1)=[N:3]\[OH2+:4]>>C1=CC(=[CH2:2])[O+]=C1.ClC[C:1]#[N:3].[OH2:4]
broken C1–C2, N3–O4
Ea = 0.24 eV

ClC/C(Cc1occ[cH:2]1)=N\[OH2+:1]>>ClC/C(CC1=[O+]C=C[CH2:2]1)=N\[OH:1]
broken O1–H3; formed C2–H3
Ea = 0.89 eV

ClC/C(Cc1ccc[o:2]1)=N\[OH2+:1]>>ClC/C(Cc1ccc[oH+:2]1)=N\[OH:1]
broken O1–H3; formed O2–H3
Ea = 0.92 eV